Substitution at oxygen: 10 computed examples (gas phase, electronic energies; reactants and products apart; closed-shell steps only; ±0.7 kcal/mol)

(reaction energy; kcal/mol)
- C=[O+][O-].COCS(C)=O → C=O.COCS(C)(=O)=O: -106
- C=[N+](C)[O-].COCN(C)C → C=NC.COC[N+](C)(C)[O-]: 13
- C#[N+][O-].COCc1ccccc1 → C#N.C[O+]([O-])Cc1ccccc1: 45
- C=[N+](C)[O-].COCC(=O)OC → C=NC.COC(=O)C[O+](C)[O-]: 67
- C#[N+][O-].COCOC(F)(F)F → C#N.COC[O+]([O-])C(F)(F)F: 61
- C=[O+][O-].COC → C=O.C[O+](C)[O-]: 4
- C#CCOC.C=[N+](C)[O-] → C#CC[O+](C)[O-].C=NC: 66
- C=[N+](C)[O-].COCC(N)=O → C=NC.COCC(=O)[NH2+][O-]: 43
- C#[N+][O-].COCCN → C#N.COCC[NH2+][O-]: 1
- CN(C)C.COC[N+](=O)[O-] → COCN=O.C[N+](C)(C)[O-]: 40